Easiest reactions found, calculated (gas phase, no zero-point energy; reactants and products apart; closed-shell steps only)

CC(C)c1cccnc1C(N)=O
→ CC(C)c1cccnc1C(=N)O: energy change +15.4 ± 0.8 kcal/mol, activation energy 47.5 ± 0.8 kcal/mol  ([1,3] hydrogen shift)

CS.Clc1ccc(C2=CCC2)cc1
→ CSC1(c2ccc(Cl)cc2)CCC1: energy change -24.3 ± 0.9 kcal/mol, activation energy 39.7 ± 2.2 kcal/mol  (addition)
→ CSC1(C2=CCC2)C=CC(Cl)=CC1: energy change +14.0 ± 0.9 kcal/mol, activation energy 56.1 ± 2.2 kcal/mol  (addition)
→ CS[C@@H]1C=C(Cl)C=C[C@H]1C1=CCC1: energy change +14.1 ± 0.9 kcal/mol, activation energy 64.9 ± 0.9 kcal/mol  (addition)
→ SC[C@]1(Cl)C=C[C@@H](C2=CCC2)C=C1: energy change +13.2 ± 0.9 kcal/mol, activation energy 74.4 ± 0.9 kcal/mol  (addition)

C=CC(=C)OC.NC(=O)C1=CCC1
→ COC1=CC[C@@H]2CC[C@]2(C(N)=O)C1: energy change -46.7 ± 0.9 kcal/mol, activation energy 18.5 ± 0.9 kcal/mol  ([4+2] cycloaddition)
→ C/C=C(\CC1C=C(C(N)=O)C1)OC: energy change -23.1 ± 0.9 kcal/mol, activation energy 51.2 ± 2.2 kcal/mol  (addition)
→ C=CC(COC(=N)C1=CCC1)OC: energy change +4.6 ± 0.9 kcal/mol, activation energy 56.2 ± 0.9 kcal/mol  (addition)

COCC1=CCC1.O=[O+][O-]
→ COC[C@@]12CC[C@@H]1OOO2: energy change -66.0 ± 0.9 kcal/mol, activation energy 1.2 ± 0.6 kcal/mol  ([3+2] cycloaddition)
→ COCC1=C(OOO)CC1: energy change -53.6 ± 0.8 kcal/mol, activation energy 30.8 ± 2.1 kcal/mol  (addition)

CC1(N)CC1.NON(F)Cl
→ CC(=N)CCN(Cl)ON.F: energy change -62.4 ± 0.7 kcal/mol, activation energy 36.1 ± 2.1 kcal/mol

ClCC1=CCC1.FB(F)F
→ FB(F)[C@@]1(CCl)CC[C@H]1F: energy change +12.9 ± 0.7 kcal/mol, activation energy 32.7 ± 0.7 kcal/mol
→ FB(F)[C@@H]1C[C@H](F)[C@@H]1CCl: energy change +12.4 ± 0.7 kcal/mol, activation energy 52.8 ± 0.7 kcal/mol

COO.CS(=O)C1=CCC1
→ COOC1CC[C-]1[S+](C)O: energy change +0.8 ± 0.7 kcal/mol, activation energy 20.4 ± 0.7 kcal/mol  (addition)
→ COO[S+](C)[C-]1CCC1O: energy change +0.5 ± 0.7 kcal/mol, activation energy 54.7 ± 0.8 kcal/mol
→ C[S+](O)[C-]1CCC1COO: energy change -3.6 ± 0.7 kcal/mol, activation energy 63.9 ± 0.7 kcal/mol  (addition)

C=C(/N=N\C=O)OCC
→ CCOC1=NN=COC1: energy change -22.8 ± 0.6 kcal/mol, activation energy 26.5 ± 0.7 kcal/mol  (ring closure (ring of 6))
→ C[C]OCC.N#N.[C-]#[O+]: energy change -15.7 ± 0.6 kcal/mol, activation energy 61.4 ± 0.6 kcal/mol

C#[N+][O-].Clc1ccc(C2=CCC2)cc1
→ ClC1=C[C@@H]2C=NO[C@]2(C2=CCC2)C=C1: energy change -8.6 ± 1.0 kcal/mol, activation energy 20.4 ± 1.0 kcal/mol  (cycloaddition)

Cl.ClCC1=CCC1
→ ClCC1(Cl)CCC1: energy change -23.5 ± 0.5 kcal/mol, activation energy 33.3 ± 0.5 kcal/mol  (addition)
→ ClC[C@@H]1CC[C@H]1Cl: energy change -24.2 ± 0.5 kcal/mol, activation energy 37.9 ± 0.5 kcal/mol  (addition)

CC(C)c1cccnc1O
→ CC(C)c1ccc[nH]c1=O: energy change -1.3 ± 0.7 kcal/mol, activation energy 37.0 ± 0.7 kcal/mol  (hydrogen shift)
→ CC(C)C1C=CC=NC1=O: energy change +25.2 ± 0.7 kcal/mol, activation energy 76.5 ± 0.7 kcal/mol  ([1,3] hydrogen shift)

CCC(C)(CF)CCF
→ C=CC(C)(CC)CF.F: energy change +12.0 ± 0.6 kcal/mol, activation energy 61.5 ± 0.6 kcal/mol  (loss of hydrogen fluoride)
→ CCC(F)(CC)CCF: energy change -5.7 ± 0.6 kcal/mol, activation energy 85.8 ± 0.6 kcal/mol
→ C=C(CC)CCF.CF: energy change +25.2 ± 0.6 kcal/mol, activation energy 92.0 ± 2.1 kcal/mol  (loss of fluoromethane)
→ C=C(CF)CCF.CC: energy change +22.8 ± 0.6 kcal/mol, activation energy 113.8 ± 0.6 kcal/mol  (loss of ethane)